Lowest calculated barriers found (gas phase, electronic energies; products apart; closed-shell steps only; from a machine-learned potential, ±0.7 kcal/mol)

**C=C(OC)C(C)(F)C(F)=S**
1. C=C(OC)C(=C)C(F)=S.F; barrier 64.5 kcal/mol; energy change 10.9 kcal/mol
2. CCC(=O)C(C)(F)C(F)=S; barrier 76.2 kcal/mol; energy change -21.0 kcal/mol
3. C=C1OCC(=S)C1(C)F.F; barrier 78.8 kcal/mol; energy change -2.2 kcal/mol
4. C#CC(C)(F)C(F)=S.CO; barrier 80.9 kcal/mol; energy change 38.2 kcal/mol
5. C[C@@](F)(C(F)=S)[C@H]1CCO1; barrier 85.7 kcal/mol; energy change 2.0 kcal/mol